Reactions found by calculation (gas phase, electronic energies; reactants and products apart; closed-shell steps only; from a machine-learned potential)

CN1SCC[C:1]1([NH2:2])[OH:3]>>CN1SCC[C:1]1=[O:3].[NH3:2]
broken C1–N2, O3–H4; formed N2–H4
barrier 1.57 ± 0.02 eV, ΔE = -0.17 ± 0.02 eV

C[N:1]1SCC[C:2]1(N)[OH:3]>>C[NH:1]SCC[C:2](N)=[O:3]
broken N1–C2, O3–H4; formed N1–H4
barrier 1.59 ± 0.02 eV, ΔE = -0.37 ± 0.02 eV

CN1SCC[C:1]1([NH2:2])[OH:3]>>CN1SCC[C:1]1=[NH:2].[OH2:3]
broken C1–O3, N2–H4; formed O3–H4
barrier 1.78 ± 0.02 eV, ΔE = +0.33 ± 0.02 eV

C[N:1]1SCC[C:2]1(O)[NH2:3]>>C[NH:1]SCC[C:2](O)=[NH:3]
broken N1–C2, N3–H4; formed N1–H4
barrier 2.15 ± 0.02 eV, ΔE = +0.10 ± 0.02 eV

NC1(O)CC[S:3][N:2]1[CH3:1]>>NC(O)(CC[SH:3])[N:2]=[CH2:1]
broken C1–H4, N2–S3; formed S3–H4
barrier 2.71 ± 0.09 eV, ΔE = +0.15 ± 0.02 eV

* * *

C#CC(=N)[CH:3]=[NH:4].CP1N[NH:2]C1=[CH2:1]>>C#CC(=N)[CH:3]([CH2:1]C1=[N:2]NP1C)[NH2:4]
broken N2–H5; formed C1–C3, H5–N4
barrier 0.67 ± 0.04 eV, ΔE = -1.43 ± 0.04 eV

CP1N[NH:2]C1=[CH2:1].N=CC(=N)[C:4]#[CH:3]>>CP1N[N:2]=C1[CH2:1][C:4](C(=N)C=N)=[CH2:3]
broken N2–H5; formed C1–C4, H5–C3
barrier 0.99 ± 0.04 eV, ΔE = -2.22 ± 0.04 eV

* * *

C/[CH:1]=[N:2]/[CH:3](F)/N=[CH:4]\C>>C[C:1]#[N:2].C[CH2:4]/N=[CH:3]/F
broken C1–H5, N2–C3; formed C4–H5
barrier 1.94 ± 0.02 eV, ΔE = +0.06 ± 0.02 eV

C/[CH:1]=[N:2]/[CH:3](F)/N=[CH:4]\C>>C[C:1]#[N:2].C[CH2:4]/N=[CH:3]\F
broken C1–H5, N2–C3; formed C4–H5
barrier 1.96 ± 0.03 eV, ΔE = -0.03 ± 0.02 eV

C/C=N/[CH:1](/N=C\[CH3:3])[F:2]>>C/C=N/[CH:1]=N/C=[CH2:3].[FH:2]
broken C1–F2, C3–H4; formed F2–H4
barrier 2.04 ± 0.02 eV, ΔE = +0.53 ± 0.02 eV

C/C=N\C(F)/[N:2]=C/[CH3:1]>>C/C=N\C(F)[NH:2]C=[CH2:1]
broken C1–H3; formed N2–H3
barrier 3.09 ± 0.03 eV, ΔE = +0.12 ± 0.02 eV

C/[CH:1]=N/C(F)/[N:2]=[CH:3]\C>>C[C:1]1=N[C@H](F)[NH:2][C@@H:3]1C
broken C1–H4; formed C1–C3, N2–H4
barrier 3.69 ± 0.04 eV, ΔE = -0.92 ± 0.02 eV

* * *

C=C1C[C@@H:1](C)[C@:2]1(C)[NH2:3]>>C=C1C[C:1](C)=[C:2]1C.[NH3:3]
broken C1–H4, C2–N3; formed N3–H4
barrier 3.25 ± 0.02 eV, ΔE = +0.61 ± 0.02 eV

C[C@@H]1C[C:2](=[CH2:1])[C@@]1(C)[NH2:3]>>C[C@@H]1C[C@:2]2([CH3:1])[C@@]1(C)[NH:3]2
broken N3–H4; formed C1–H4, C2–N3
barrier 3.42 ± 0.02 eV, ΔE = +0.33 ± 0.02 eV

C=C1C[C@@H:1](C)[C@:2]1(C)[NH2:3]>>C=C(C[CH2:1]C)[C:2](C)=[NH:3]
broken C1–C2, N3–H4; formed C1–H4
barrier 3.72 ± 0.02 eV, ΔE = -0.50 ± 0.02 eV

* * *

CSC(F)(Cl)C(=[CH2:1])[N:2](C)[OH:3]>>CSC(F)(Cl)/C([CH2:1][OH:3])=[N:2]\C
broken N2–O3; formed C1–O3
barrier 2.37 ± 0.03 eV, ΔE = -1.56 ± 0.03 eV

C=C(C(F)(Cl)SC)[N:1]([CH3:2])[OH:3]>>C=C(C(F)(Cl)SC)[N:1]=[CH2:2].[OH2:3]
broken N1–O3, C2–H4; formed O3–H4
barrier 2.47 ± 0.03 eV, ΔE = -1.02 ± 0.03 eV

CN(O)[C:2](C(F)(Cl)S[CH3:3])=[CH2:1]>>CN(O)[C@H:2]1[C@](F)(Cl)S[CH2:3][CH2:1]1
broken C3–H4; formed C1–C3, C2–H4
barrier 4.09 ± 0.03 eV, ΔE = -0.86 ± 0.03 eV

* * *

O[CH2:3]OCO[C:2](C=S)=[CH2:1]>>O[C@H:3]1OCO[C@@:2]1(C=S)[CH3:1]
broken C3–H4; formed C1–H4, C2–C3
barrier 2.21 ± 0.09 eV, ΔE = -0.79 ± 0.03 eV

S=C[C:2](OCO[CH2:3][OH:4])=[CH2:1]>>S=C[C:2]1([CH2:1][OH:4])OCO[CH2:3]1
broken C3–O4; formed C1–O4, C2–C3
barrier 2.22 ± 0.03 eV, ΔE = -0.38 ± 0.03 eV

OC[O:4][CH2:3]OC(C=[S:2])=[CH2:1]>>OC[O:4][CH2:1]C1=C[S:2][CH2:3]O1
broken C3–O4; formed C1–O4, S2–C3
barrier 2.45 ± 0.03 eV, ΔE = -0.46 ± 0.03 eV

S=C[C:2](OCOC[OH:3])=[CH2:1]>>S=C[CH:2]1OCOC[O:3][CH2:1]1
broken O3–H4; formed C1–O3, C2–H4
barrier 2.59 ± 0.03 eV, ΔE = -0.18 ± 0.03 eV

* * *

C[C@@H:1]1[CH2:2][CH2:3][C@@H:4]1CCS>>C[CH:1]=[CH2:2].SCC[CH:4]=[CH2:3]
broken C1–C4, C2–C3
barrier 2.88 ± 0.09 eV, ΔE = +0.89 ± 0.02 eV

C[C@@H:1]1[CH2:2][CH2:3][C@@H:4]1CCS>>C/[CH:1]=[CH:4]\CCS.[CH2:2]=[CH2:3]
broken C1–C2, C3–C4
barrier 3.03 ± 0.09 eV, ΔE = +0.96 ± 0.02 eV

C[C@@H]1CC[C@@H]1[CH2:1][CH2:2][SH:3]>>C[C@@H]1CC[C@@H]1[CH3:1].[CH2:2]=[S:3]
broken C1–C2, S3–H4; formed C1–H4
barrier 3.56 ± 0.02 eV, ΔE = +1.16 ± 0.02 eV

* * *

C/C(=C(\C)[S:2][CH3:3])[NH:1]C>>CC(/C(C)=[N:1]/C)=[S:2].[CH4:3]
broken N1–H4, S2–C3; formed C3–H4
barrier 2.53 ± 0.02 eV, ΔE = +0.47 ± 0.02 eV

CS/[C:2](C)=C(/C)[NH:1]C>>CS[CH:2](C)/C(C)=[N:1]/C
broken N1–H3; formed C2–H3
barrier 3.28 ± 0.02 eV, ΔE = -0.13 ± 0.02 eV

CS/[C:3](C)=[C:2](/C)[NH:1]C>>CS[C@@:3]1(C)[N:1](C)[C@H:2]1C
broken N1–H4; formed N1–C3, C2–H4
barrier 3.30 ± 0.02 eV, ΔE = +0.66 ± 0.02 eV